Calculated reaction energies (gas phase, no zero-point energy; reactants and products apart; closed-shell steps only; from a machine-learned potential, ±0.5 kcal/mol)

C=CC=C(N)N.ClC1O[SiH2]1

| product | reaction energy (kcal/mol) |
|---|---|
| NC(N)/C=C\C[Si@@H]1O[C@H]1Cl | -22 |
| N=C(N)/C=C\CC(Cl)[SiH2]O | -64 |
| NC(N)=C[C@@H]1C[C@@H](Cl)[SiH2]O1 | -59 |

* * *

COCSOSO

| product | reaction energy (kcal/mol) |
|---|---|
| C=O.CSOSO | +9 |
| C.O=CSOSO | -7 |

* * *

C=NCC=C=CF

| product | reaction energy (kcal/mol) |
|---|---|
| C#CC(F)CN=C | -2 |
| C#N.C=C/C=C/F | -18 |
| C#N.C=C/C=C\F | -18 |
| F/C=C1\CC=NC1 | -39 |
| C#C/C=C/N=C.F | +2 |
| C#C/C=C\N=C.F | +4 |